Loss of methane: 10 computed examples (gas phase, no zero-point energy; products apart; closed-shell steps only; from a machine-learned potential)

barrier, reaction energy in kcal/mol
- C[BH2-]CC(C)=[N+](C)C → B/C=C(\C)N(C)C.C: 39 ± 1, 1 ± 1
- CO[C@@](C)(O)[C@]1(N)[BH2-][OH+]O1 → C.COC(=O)C1(N)[BH2-][OH+]O1: 83 ± 1, 1 ± 1
- CO/C(C)=C(\F)SC → C.C=C(OC)C(F)=S: 63 ± 2, 8 ± 1
- C=C(C)OCC(C)(F)CC → C.C#COCC(C)(F)CC: 125 ± 1, 50 ± 1
- COCC(=[OH+])O[BH-](C)C → C.CBOC(=O)COC: 14 ± 1, -21 ± 1
- CC(N)COC(=C=O)CF → C.N=CCOC(=C=O)CF: 88 ± 2, 20 ± 1
- CCC1=C(CO)COC1 → C.C=C1COC/C1=C\O: 83 ± 1, 18 ± 1
- C=C/C=N/C(C)(S)C(C)C → C.C=C/C=N/C(=S)C(C)C: 76 ± 1, 11 ± 1
- C=C[SiH](O)/C(C)=C/C(=C)C → C.C=C=CC(=C)[SiH](O)C=C: 91 ± 1, 31 ± 1
- CC/C(C)=C(/C)C(C)(O)P → C.CC/C(C)=C(/C)C(=O)P: 86 ± 1, 2 ± 1